Addition: 25 computed examples (gas phase, no zero-point energy; relative to separate molecules; closed-shell steps only)

(reaction energy; eV)
C=C([SiH3])NO.NC(F)OC=O>>N[C@H](F)O[C@H](O)C/C([SiH3])=N/O  -0.87 ± 0.03
C#[N+][O-].CN(C)CS>>CN(C)CS/C=N\O  -1.43 ± 0.02
C=[N+](C)[O-].CC(C)CN=[N+]=[N-]>>CC(C)CN=[N+]=NCN(C)[O-]  0.91 ± 0.09
BO.NC(=O)CS>>BOC(N)(O)CS  0.17 ± 0.02
C=COC.O=CCS>>COC(C)SCC=O  -0.97 ± 0.02
C=C/C=C\OC.SCc1ccco1>>COC/C=C/CC1C=C/C(=C\S)O1  -0.33 ± 0.04
C=CC(=C)OC.SCS>>C=C(OC)C(C)[SH+][CH-]S  1.17 ± 0.03
C=C/C=C/OC.O=C(O)CS>>CO/C=C/[C@H](C)[C@H](S)C(=O)O  -0.91 ± 0.03
C=CCCS.CS>>CSC(C)CCS  -1.04 ± 0.02
C=[N+](C)[O-].CC(C)CN=[N+]=[N-]>>CC(C)C(CN(C)O)N=[N+]=[N-]  -1.00 ± 0.03
CC(=O)NCS.P>>CC(O)(P)NCS  0.36 ± 0.02
C=P.OB(O)CS>>OB(CS)OCP  -0.32 ± 0.02
C=CC(=C)OC.FCCS>>CO/C(C)=C/CC(S)CF  -0.82 ± 0.03
NC(=O)CS.O=COO>>O=C(CS)NC(O)OO  -0.01 ± 0.03
CNC1=C(F)C1.O[C@]12C[C@H]1N2>>CN[C@H]1C[C@]1(F)O[C@]12C[C@H]1N2  -1.90 ± 0.03
CC(=O)CS.Nc1ccccc1>>C/C(=C/S)OC1CC=CC=C1N  1.17 ± 0.04
C#N.FC(F)CS>>N=CSCC(F)F  -0.51 ± 0.02
COCCN=[N+]=[N-].N>>COCCN[N+](=[N-])N  1.40 ± 0.02
C=C(F)C(=C)Br.NC1(N)CC1Cl>>C/C(Br)=C(/F)C[C@H]1[C@H](Cl)C1(N)N  -1.10 ± 0.04
C=CO.SCOc1ccccc1>>O/C=C\[C@@H]1C=C[C@@H](OCS)C=C1  0.63 ± 0.04
BO.SCCc1ccccc1>>BOC1CC=CC=C1CCS  0.88 ± 0.03
BO.SCc1ccccc1>>BOC1C=C(CS)C=CC1  0.83 ± 0.03
C#C/C=C/S.N#CC(=O)CS>>OC(=C=NC#C/C=C/S)CS  0.84 ± 0.03
C=COC.CS(=O)(=O)CS>>C=S(=O)(CS)OCCOC  1.63 ± 0.03
C=CC(=C)C.CP(C)CS>>C=C(C)CCC(S)P(C)C  -0.87 ± 0.03